Calculated relative energies of isomers, kcal/mol (electronic energies, gas phase; best shapes found; machine-learned potential, ±0.5 kcal/mol)

| isomer | energy |
|---|---|
| C=C(OC)C(O)=S | 0.0 |
| COC(=C=S)CO | 25.9 |
| COC1=C(S)OC1 | 34.9 |